Isomers, calculated energies in kcal/mol (electronic energies, gas phase; best shapes found; from a machine-learned potential)

isomer,energy
C1=NSNC1,0
N/C=C\N=S,11 ± 2
C1CN=S=N1,12 ± 1
N=CCN=S,27 ± 2
C1=CN[SH+][N-]1,37 ± 1

isomer,energy
O=C1OCC2=C1OCS2,0
O=CC1=C(C=O)SCO1,12 ± 1
O=C=C1OCSCC1=O,19 ± 1
O=C=C1OCSC12CO2,51 ± 1
O=C/C(OC=S)=C1/CO1,55 ± 1

isomer,energy
OC[C@]12CSCC[C@H]1CCP2,0
O/C=C1\CSCCC1CCP,17 ± 1
C=C(C=O)C(CCP)CCS,27 ± 1
C=C(CO)C(CC=S)CCP,40 ± 1

isomer,energy
CC(CP=C=S)C(N)=O,0
C/C(=C/PC=S)C(N)=O,7 ± 1
CC1=C(N)OC(=S)PC1,12 ± 1
CC1=C(N)OC(S)=PC1,17 ± 1
C[C@]12CP[C@@]1(S)OC2=N,26 ± 1

isomer,energy
NC[C@H]1CCCS[C@H]1O,0
NCC1(CO)CCCS1,1 ± 1
NCC(C=O)CCCS,13 ± 1
NC/C(=C/O)CCCS,19 ± 1
OCC1(CCCS)CN1,31 ± 1
NCC([C]O)CCCS,68 ± 1

isomer,energy
COC(Cl)(Cc1cccs1)OC,0
COC(Cl)(/C=C1\C=CCS1)OC,17 ± 1
C=C=CC(=S)CC(Cl)(OC)OC,47 ± 1